Calculated start, saddle point and product (gas phase, electronic energies; machine-learned potential, ±0.7 kcal/mol)

CC/C(C)=C(\O)C(=S)OC → C=C(CC)/C(O)=C(\S)OC ([1,5] hydrogen shift)

22
reactant, positions in Å
C 2.335 -1.838 0.544
C 1.576 -0.815 1.392
C 0.848 0.168 0.518
C 1.659 1.317 0.003
C -0.449 -0.082 0.219
O -1.008 -1.225 0.738
C -1.342 0.741 -0.604
S -1.020 2.168 -1.334
O -2.547 0.137 -0.675
C -3.581 0.768 -1.429
H 2.904 -2.519 1.174
H 3.030 -1.344 -0.136
H 1.636 -2.422 -0.052
H 2.282 -0.264 2.016
H 0.879 -1.331 2.047
H 2.696 1.186 0.309
H 1.620 1.401 -1.081
H 1.300 2.269 0.393
H -1.929 -1.244 0.461
H -4.435 0.106 -1.344
H -3.802 1.749 -1.014
H -3.274 0.880 -2.465

22
transition state, 35.1 kcal/mol above the reactant
C 2.319 -1.933 0.922
C 1.550 -0.696 1.391
C 0.983 0.058 0.219
C 1.669 1.158 -0.295
C -0.305 -0.315 -0.224
O -0.783 -1.518 0.238
C -1.213 0.589 -0.756
S -0.879 2.211 -1.184
O -2.492 0.118 -0.734
C -3.545 0.989 -1.134
H 2.740 -2.465 1.773
H 3.134 -1.649 0.257
H 1.658 -2.611 0.386
H 2.224 -0.029 1.928
H 0.753 -1.002 2.066
H 2.562 1.468 0.237
H 1.696 1.328 -1.364
H 0.485 2.058 -0.419
H -1.732 -1.525 0.076
H -4.438 0.374 -1.141
H -3.658 1.811 -0.432
H -3.352 1.388 -2.129

22
product, +19.4 kcal/mol relative to the reactant
C 2.111 -1.881 1.265
C 1.499 -0.489 1.411
C 1.105 0.112 0.081
C 1.982 0.822 -0.639
C -0.262 -0.174 -0.378
O -0.722 -1.394 0.041
C -1.104 0.624 -1.066
S -0.830 2.255 -1.683
O -2.329 0.077 -1.395
C -3.444 0.744 -0.801
H 2.370 -2.292 2.239
H 3.015 -1.833 0.661
H 1.412 -2.560 0.780
H 2.222 0.177 1.883
H 0.627 -0.539 2.063
H 2.972 1.011 -0.248
H 1.743 1.209 -1.618
H -0.203 2.727 -0.599
H -1.603 -1.489 -0.346
H -4.321 0.166 -1.071
H -3.334 0.774 0.284
H -3.533 1.758 -1.185

Bond lengths, start to saddle to product (Å; atoms in order): C4–H18 1.09, 1.49, 2.90; S8–H18 2.89, 1.57, 1.34


CNC(=O)C(C)C=O → C/C=C/O.CN=C=O

17
reactant, positions in Å
C 0.116 -2.718 -0.192
N -0.357 -1.355 -0.313
C 0.477 -0.303 -0.172
O 1.682 -0.399 -0.029
C -0.207 1.073 -0.256
C 0.792 2.196 -0.048
C -1.356 1.164 0.725
O -2.356 0.487 0.659
H -0.097 -3.130 0.795
H 1.191 -2.714 -0.345
H -0.355 -3.344 -0.947
H -1.346 -1.166 -0.278
H -0.660 1.130 -1.249
H 1.593 2.134 -0.779
H 0.301 3.164 -0.143
H 1.245 2.126 0.938
H -1.235 1.902 1.538

17
transition state, 43.4 kcal/mol above the reactant
C -0.023 -2.767 -0.331
N -0.326 -1.339 -0.257
C 0.645 -0.523 -0.222
O 1.818 -0.342 -0.293
C -0.264 1.283 -0.197
C 0.760 2.367 -0.062
C -1.160 1.031 0.825
O -2.037 0.079 0.792
H -0.339 -3.259 0.587
H 1.044 -2.933 -0.475
H -0.567 -3.206 -1.163
H -1.530 -0.678 0.209
H -0.594 1.027 -1.197
H 1.744 1.988 -0.334
H 0.528 3.212 -0.709
H 0.814 2.727 0.966
H -1.088 1.579 1.764

17
product, +22.4 kcal/mol relative to the reactant
C -0.587 -3.106 -0.633
N 0.390 -2.061 -0.889
C 1.414 -2.022 -1.525
O 2.416 -1.855 -2.099
C 0.065 1.840 0.375
C 0.134 3.329 0.509
C -0.681 1.074 1.168
O -0.792 -0.282 1.106
H -1.096 -2.873 0.297
H -0.106 -4.076 -0.549
H -1.319 -3.129 -1.437
H -0.233 -0.612 0.390
H 0.652 1.370 -0.408
H 1.152 3.665 0.703
H -0.203 3.827 -0.400
H -0.494 3.671 1.331
H -1.287 1.485 1.964

Changing bonds at start, saddle and product (Å; atoms numbered as listed): N2–H12 1.01, 1.45, 2.03; C3–C5 1.54, 2.02, 4.51; O8–H12 2.15, 1.08, 0.97


C=CC(N/C=C/C#CC)C(C)=O → C=C[C@@H]1N=C[C@H](C#CC)[C@]1(C)O

25
reactant, positions in Å
C 1.309 0.533 -0.278
C 0.847 -0.468 -1.049
N -0.477 -0.744 -1.342
C -1.518 -0.142 -0.548
C -2.844 -0.352 -1.237
C -3.776 -1.220 -0.848
C 2.703 0.778 -0.126
C 3.882 1.003 0.022
C 5.306 1.271 0.193
C -1.569 -0.683 0.887
C -2.114 0.244 1.936
O -1.203 -1.809 1.132
H 0.635 1.197 0.247
H 1.551 -1.119 -1.549
H -0.653 -1.716 -1.538
H -1.329 0.934 -0.505
H -2.991 0.237 -2.133
H -4.690 -1.337 -1.412
H -3.653 -1.841 0.029
H 5.861 1.007 -0.706
H 5.476 2.328 0.394
H 5.717 0.699 1.024
H -1.368 1.013 2.145
H -2.326 -0.305 2.847
H -3.011 0.746 1.575

25
transition state, 51.2 kcal/mol above the reactant
C 1.100 0.535 -0.384
C 0.764 -0.365 -1.385
N -0.476 -0.699 -1.783
C -1.423 0.072 -0.993
C -2.833 -0.155 -1.482
C -3.763 -0.921 -0.915
C 2.438 0.655 0.083
C 3.571 0.763 0.499
C 4.942 0.905 0.980
C -1.234 -0.462 0.420
C -1.632 0.200 1.675
O -1.000 -1.714 0.430
H 0.414 1.302 -0.055
H 1.566 -0.944 -1.832
H -0.715 -1.851 -0.567
H -1.234 1.151 -1.005
H -3.056 0.363 -2.406
H -4.736 -1.030 -1.372
H -3.589 -1.477 -0.004
H 5.652 0.604 0.211
H 5.154 1.940 1.246
H 5.120 0.288 1.861
H -1.331 1.244 1.665
H -1.208 -0.319 2.531
H -2.724 0.167 1.742

25
product, -4.0 kcal/mol relative to the reactant
C 0.840 0.732 -0.467
C 0.768 0.300 -1.914
N -0.408 0.167 -2.384
C -1.364 0.489 -1.298
C -2.645 -0.263 -1.498
C -3.347 -0.929 -0.583
C 1.952 0.198 0.303
C 2.863 -0.266 0.943
C 3.945 -0.842 1.737
C -0.575 0.307 0.020
C -1.068 1.128 1.188
O -0.564 -1.038 0.454
H 0.884 1.828 -0.458
H 1.645 0.139 -2.530
H -0.384 -1.607 -0.299
H -1.587 1.559 -1.405
H -3.014 -0.213 -2.516
H -4.277 -1.405 -0.857
H -3.014 -1.032 0.438
H 4.680 -1.324 1.094
H 4.451 -0.074 2.319
H 3.551 -1.589 2.424
H -1.090 2.188 0.937
H -0.405 0.980 2.039
H -2.071 0.817 1.474

Changing bonds at start, saddle and product (Å; atoms numbered as listed): N3–H15 1.01, 1.69, 2.74; C1–C10 3.33, 2.66, 1.55; O12–H15 2.73, 1.05, 0.96